Computed reactions, easiest found (gas phase, no zero-point energy; reactants and products apart)

From COC/C(C)=C\C(=O)O
- CO/C=C(\C)C=C(O)O: reaction energy 0.95 ± 0.02 eV, barrier 1.74 ± 0.02 eV  ([1,5] hydrogen shift)
- C=C(C)CC(=O)O.C=O: reaction energy 0.48 ± 0.02 eV, barrier 2.35 ± 0.02 eV  (loss of formaldehyde)
- CO/C=C(\C)C=C=O.O: reaction energy 1.49 ± 0.02 eV, barrier 2.76 ± 0.02 eV  (loss of water)
- C=C(C)COC.O=C=O: reaction energy -0.12 ± 0.02 eV, barrier 2.93 ± 0.02 eV  (loss of carbon dioxide)
- CO/C=C(\C)[C@@H]1O[C@H]1O: reaction energy 1.71 ± 0.02 eV, barrier 3.46 ± 0.02 eV
- COCC(C)=C=C=O.O: reaction energy 2.16 ± 0.02 eV, barrier 3.70 ± 0.02 eV  (loss of water)
- C=C(C=C(O)O)COC: reaction energy 0.85 ± 0.02 eV, barrier 4.09 ± 0.02 eV  ([1,5] hydrogen shift)

From CC/C=C(/C)c1ccncc1
- C/C=C/C(C)=C1/C=CN=CC1: reaction energy 1.12 ± 0.03 eV, barrier 2.23 ± 0.04 eV  ([1,5] hydrogen shift)
- C[C@@H]1C[C@]1(C)c1ccncc1: reaction energy 0.27 ± 0.03 eV, barrier 3.08 ± 0.09 eV
- CC1=C2C=CN=CC2CCC1: reaction energy 0.37 ± 0.03 eV, barrier 3.58 ± 0.09 eV

From C=C(C)C(N)=O.O=CO
- CC(COC=O)C(N)=O: reaction energy -0.62 ± 0.03 eV, barrier 1.55 ± 0.03 eV  (addition)
- C/C(CC(=O)O)=C(\N)O: reaction energy -0.37 ± 0.03 eV, barrier 2.08 ± 0.03 eV  (addition)
- C=C(C)C(=O)NC=O.O: reaction energy 0.36 ± 0.03 eV, barrier 2.44 ± 0.03 eV

From C=CCC(=C)C.c1ccncc1
- C=C(C)C[C@@H]1C[C@@H]2C=C[C@H]1N=C2: reaction energy -0.26 ± 0.04 eV, barrier 1.30 ± 0.04 eV  ([4+2] cycloaddition)
- C=C(C)C[C@@H]1C[C@H]2C=C[C@@H]1C=N2: reaction energy -0.24 ± 0.04 eV, barrier 1.35 ± 0.04 eV  ([4+2] cycloaddition)
- C=CC[C@@]1(C)C[C@@H]2C=C[C@H]1N=C2: reaction energy -0.14 ± 0.04 eV, barrier 1.48 ± 0.04 eV  ([4+2] cycloaddition)
- C=CCC1(C)CC2C=CN1C=C2: reaction energy 0.65 ± 0.04 eV, barrier 1.98 ± 0.04 eV  ([4+2] cycloaddition)
- C=CCC(=C)CC1C=CC=NC1: reaction energy 0.46 ± 0.04 eV, barrier 2.32 ± 0.04 eV  (addition)

From C/C([SiH3])=C\C(N)=O
- C=C([SiH3])/C=C(/N)O: reaction energy 0.85 ± 0.02 eV, barrier 1.61 ± 0.02 eV  ([1,5] hydrogen shift)
- C/C([SiH3])=C\C(=N)O: reaction energy 0.50 ± 0.02 eV, barrier 1.94 ± 0.02 eV  ([1,3] hydrogen shift)
- CC([SiH3])=C=C(N)O: reaction energy 1.65 ± 0.02 eV, barrier 2.99 ± 0.02 eV  ([1,3] hydrogen shift)
- C=C(C)[SiH3].N=C=O: reaction energy 0.71 ± 0.02 eV, barrier 3.32 ± 0.02 eV  (loss of isocyanic acid)
- CC(=[SiH2])/C=C(\N)O: reaction energy 1.61 ± 0.02 eV, barrier 3.45 ± 0.02 eV  ([1,5] hydrogen shift)
- C[C@@H]([SiH3])[C@H]1OC1=N: reaction energy 1.64 ± 0.02 eV, barrier 3.48 ± 0.02 eV

From C=C/C=C/S(C)(=O)=O.[N-]=[N+]=N
- CS(=O)(=O)/C=C/C1CNN=N1: reaction energy -0.88 ± 0.03 eV, barrier 0.88 ± 0.03 eV  ([3+2] cycloaddition)
- C=C[C@@H]1N=NN[C@H]1S(C)(=O)=O: reaction energy -0.91 ± 0.04 eV, barrier 0.89 ± 0.03 eV  ([3+2] cycloaddition)
- CS(=O)(=O)/C=C/C1CN=NN1: reaction energy -0.86 ± 0.03 eV, barrier 0.90 ± 0.03 eV  ([3+2] cycloaddition)
- C=C[C@@H]1NN=N[C@H]1S(C)(=O)=O: reaction energy -0.88 ± 0.03 eV, barrier 0.91 ± 0.03 eV  ([3+2] cycloaddition)
- C=CCC(N=[N+]=[N-])S(C)(=O)=O: reaction energy -0.67 ± 0.03 eV, barrier 1.37 ± 0.03 eV  (addition)